Calculated reactions (gas phase, electronic energies; relative to separate molecules)

product, barrier (eV)

**CSCN(CO)CC#CN**
C=O.CSCNCC#CN	1.71 ± 0.03  (loss of formaldehyde)
C=[N+](CO)CC#CN.C[S-]	2.34 ± 0.03  (dissociation)
CSC[NH+](CO)CC#C[NH-]	2.40 ± 0.03  ([1,5] hydrogen shift)
CSCN1CC=C(N)OC1	3.26 ± 0.03
CSCN1C=CC(N)OC1	3.51 ± 0.09
C=NCSC.NC#CCO	3.68 ± 0.03
**C=C1N[SiH]1C.N1O[C@H]2S[C@@H]12**
C[Si@@H]1N=C1CN[C@H](S)C=O	0.71 ± 0.03